Computed reactions and their energies (electronic energies, gas phase; closed-shell steps only; ±0.7 kcal/mol)

CNC1CC[CH2:1][O:2][N:3]1C#[N:4]>>CNC(CC[CH:1]=[O:2])[N:3]=C=[NH:4]
broken C1–H5, O2–N3; formed N4–H5
ΔE -34.0 kcal/mol

C(N1OCCCC1N[CH3:1])#[N:2]>>[C]1N2OCCCC2N[CH2:1][NH:2]1
broken C1–H3; formed C1–N2, N2–H3
ΔE 11.3 kcal/mol